Calculated reaction path (electronic energies, gas phase; from a machine-learned potential, ±3 kJ/mol)

C=CN1[C@@H](Cl)C[C@@]1(C)O → C/C=N/C(Cl)CC(C)=O

Reactant (Å):
C -0.03 -0.47 2.50
C 0.85 -0.61 1.51
N 0.68 -0.15 0.21
C 1.25 -0.71 -0.97
Cl 1.02 -2.53 -1.12
C 0.21 0.05 -1.80
C -0.54 0.33 -0.47
C -0.92 1.75 -0.17
O -1.67 -0.47 -0.26
H -1.00 -0.02 2.36
H 0.23 -0.84 3.49
H 1.80 -1.10 1.66
H 2.31 -0.56 -1.13
H -0.34 -0.54 -2.53
H 0.61 0.95 -2.26
H -0.07 2.41 -0.30
H -1.72 2.05 -0.85
H -1.29 1.83 0.85
H -1.42 -1.39 -0.39

Transition state (Å), 120 kJ/mol above it:
C -1.83 -0.67 1.37
C -0.76 -1.37 0.78
N 0.32 -0.70 0.45
C 1.21 -1.07 -0.65
Cl 0.96 -2.68 -1.37
C 0.78 0.11 -1.51
C 0.00 0.80 -0.36
C 0.75 1.87 0.40
O -1.28 0.97 -0.50
H -2.73 -1.23 1.58
H -1.57 0.09 2.11
H -0.89 -2.37 0.38
H 2.25 -1.06 -0.32
H 0.08 -0.20 -2.28
H 1.59 0.70 -1.94
H 1.79 1.58 0.57
H 0.26 2.05 1.35
H 0.73 2.79 -0.19
H -1.85 0.19 0.34

Product (Å), at -68 kJ/mol:
C -2.07 -1.38 1.89
C -1.01 -1.56 0.87
N -0.24 -0.61 0.54
C 0.77 -0.74 -0.46
Cl 0.97 -2.38 -1.20
C 0.50 0.25 -1.58
C 0.38 1.69 -1.10
C 1.40 2.18 -0.11
O -0.48 2.42 -1.55
H -1.92 -2.08 2.72
H -2.07 -0.36 2.27
H -0.91 -2.55 0.40
H 1.73 -0.55 0.01
H -0.43 -0.01 -2.09
H 1.31 0.20 -2.30
H 2.41 1.89 -0.40
H 1.19 1.72 0.86
H 1.33 3.26 -0.02
H -3.05 -1.61 1.46

Changing bonds at start, saddle and product (Å; atoms numbered as listed): N3–C7 1.47, 1.73, 2.90; O9–H19 0.96, 1.29, 5.65; C1–H19 3.34, 1.34, 1.09